Calculated start, saddle point and product (electronic energies, gas phase; from a machine-learned potential, ±0.7 kcal/mol)

CC(=O)/C=C(\C)C(C)(N)O → CC(=O)/C=C(\C)C(C)=O.N (loss of ammonia)

Reactant (Å):
C -2.0 -0.5 3.0
C -1.5 0.4 1.8
O -2.0 1.5 1.6
C -0.5 -0.3 0.9
C 0.0 0.3 -0.2
C -0.3 1.6 -0.7
C 1.1 -0.5 -1.0
C 0.6 -0.8 -2.4
N 2.4 0.2 -1.0
O 1.3 -1.7 -0.3
H -1.1 -0.7 3.6
H -2.4 -1.4 2.6
H -2.7 0.1 3.6
H -0.2 -1.3 1.2
H 0.3 1.9 -1.5
H -1.3 1.7 -1.0
H -0.2 2.4 0.1
H -0.3 -1.4 -2.3
H 1.3 -1.3 -2.9
H 0.3 0.2 -2.9
H 2.3 1.0 -1.7
H 2.6 0.6 -0.1
H 2.2 -2.0 -0.7

Transition state (Å), 39.3 kcal/mol above it:
C -2.0 -0.6 2.9
C -1.5 0.3 1.9
O -1.9 1.4 1.7
C -0.5 -0.4 0.9
C 0.0 0.2 -0.1
C -0.2 1.7 -0.6
C 1.0 -0.6 -1.0
C 0.5 -0.7 -2.4
N 2.4 0.1 -1.0
O 1.4 -1.8 -0.5
H -1.2 -1.0 3.5
H -2.5 -1.5 2.5
H -2.7 -0.1 3.6
H -0.2 -1.4 1.1
H 0.4 1.9 -1.4
H -1.3 1.8 -0.8
H -0.0 2.4 0.3
H -0.4 -1.3 -2.4
H 1.2 -1.2 -3.0
H 0.2 0.2 -2.9
H 2.8 0.3 -1.9
H 2.5 0.9 -0.4
H 2.5 -1.0 -0.5

Product (Å), at +2.5 kcal/mol:
C -1.3 -0.4 3.4
C -1.4 0.2 2.1
O -2.0 1.3 1.9
C -0.7 -0.5 1.0
C -0.4 -0.0 -0.3
C -0.8 1.3 -0.8
C 0.2 -1.0 -1.2
C 0.1 -0.8 -2.7
N 2.8 0.6 -0.9
O 0.9 -2.0 -0.8
H -0.3 -0.6 3.7
H -1.8 -1.4 3.4
H -1.8 0.2 4.1
H -0.4 -1.5 1.2
H 0.1 1.7 -1.3
H -1.6 1.2 -1.6
H -1.1 2.0 -0.0
H -1.0 -0.7 -2.9
H 0.6 -1.6 -3.2
H 0.6 0.1 -3.0
H 3.6 0.8 -1.5
H 2.9 1.2 -0.1
H 2.8 -0.3 -0.6

Bond lengths, start to saddle to product (Å; atoms in order): C7–N9 1.46, 1.58, 3.04; O10–H23 0.96, 1.40, 2.51; N9–H23 2.28, 1.18, 1.01